Easiest reactions found, calculated (gas phase, no zero-point energy; products apart; machine-learned potential, ±2 kJ/mol)

product, barrier, reaction energy (kJ/mol)

Reactions of C[C@@H]1CC[C@@H](Cl)C1
CC1CC=CC1.Cl	218	77
CC1C=CCC1.Cl	236	77
C=CCC(C)CCl	403	73

Reactions of O=C1CC[C@@H](O)[C@@H]1F
O=CCC/C(O)=C\F	207	69
F.O=C1C=C(O)CC1	270	-18
O.O=C1CCC=C1F	278	31
O[C@@]12CC[C@@H](O1)[C@@H]2F	288	76
OC1=CC[C@@H](O)[C@@H]1F	324	33
CC[C@H]1OC(=O)[C@H]1F	352	21
OC1=C(F)C(O)CC1	356	36

Reactions of C/N=C(/CN)OC(C)P
CC=P.CNC(=O)CN	169	-28
C=CP.CNC(=O)CN	203	-17
C/N=C(\O)CN.CC=P	229	45
C/N=C(\O)CN.C=CP	269	56
C/N=C(\P)CN.CC=O	301	48